Easiest reactions found, calculated (gas phase, no zero-point energy; products apart; closed-shell steps only; machine-learned potential)

Reactions of C=CC1CSN(O)C1=O

| product | reaction energy (kcal/mol) | barrier (kcal/mol) | kind |
|---|---|---|---|
| C=CC(CS)C(=O)N=O | 21.2 ± 2.1 | 62.4 ± 0.7 |  |
| ON1SCC2=CCOC21 | 10.1 ± 0.6 | 70.1 ± 0.6 |  |
| C=CC1=C(O)N(O)SC1 | 9.0 ± 0.6 | 75.8 ± 0.6 | [1,3] hydrogen shift |

Reactions of CC#C/C(=C/Cl)CBr

| product | reaction energy (kcal/mol) | barrier (kcal/mol) | kind |
|---|---|---|---|
| C=C=C=C(CCl)CBr | 10.5 ± 0.6 | 73.4 ± 0.6 | [1,5] hydrogen shift |

Reactions of C=C1CSC=C=N1

| product | reaction energy (kcal/mol) | barrier (kcal/mol) | kind |
|---|---|---|---|
| C=C=C.N#CC=S | 9.4 ± 0.5 | 36.3 ± 0.5 | retro-[4+2] cycloaddition |
| C#CN=C=C.C=S | 44.3 ± 0.5 | 56.0 ± 0.5 | retro-[4+2] cycloaddition |
| [C]1N=C2CSC1C2 | 37.1 ± 2.1 | 56.5 ± 2.1 | ring closure (ring of 5) |
| C=C1CS[C]C=N1 | 9.7 ± 0.5 | 59.7 ± 0.5 | [1,2] hydrogen shift |
| CC1=NC#CSC1 | 20.0 ± 0.5 | 82.2 ± 0.5 | [1,5] hydrogen shift |

Reactions of COC1=CN(C)CC=N1

| product | reaction energy (kcal/mol) | barrier (kcal/mol) | kind |
|---|---|---|---|
| COC1=NC=CN(C)C1 | -14.2 ± 0.6 | 42.9 ± 0.7 | [1,5] hydrogen shift |
| COC1=NCC=[N+](C)[CH-]1 | 6.8 ± 0.6 | 51.2 ± 0.7 | [1,2] hydrogen shift |
| COC1=NC(C)CN=C1 | -20.8 ± 0.6 | 51.2 ± 0.7 | [1,5] shift of a group |
| C=C/N=C(\C=N\C)OC | 2.2 ± 0.6 | 61.9 ± 2.2 | ring opening |
| COC1=C[NH+](C)C=C[N-]1 | 23.8 ± 0.6 | 73.0 ± 0.7 | [1,2] hydrogen shift |

Reactions of SC=C=C1OCC12CO2

| product | reaction energy (kcal/mol) | barrier (kcal/mol) | kind |
|---|---|---|---|
| S=C/C=C1/OCC12CO2 | -22.6 ± 0.6 | 39.8 ± 0.6 | [1,3] hydrogen shift |
| OCC1=C(C#CS)OC1 | -9.4 ± 0.6 | 56.1 ± 0.6 |  |
| S=CC#COCC1CO1 | 4.4 ± 0.6 | 63.6 ± 0.6 |  |
| OCC1=COC1=C=CS | -4.1 ± 0.6 | 72.5 ± 0.7 |  |

Reactions of C[C@@H]1C[C@@H](C)P1Cl

| product | reaction energy (kcal/mol) | barrier (kcal/mol) | kind |
|---|---|---|---|
| CC1=PC(C)C1.Cl | 35.2 ± 0.5 | 59.6 ± 0.5 | loss of hydrogen chloride |
| C[C@@H]1CP1[C@@H](C)Cl | 20.1 ± 0.5 | 67.0 ± 0.5 |  |
| C[C@@H]1C[C@@](C)(Cl)P1 | 19.1 ± 0.5 | 68.9 ± 0.5 |  |
| C/C=P/Cl.C=CC | 28.7 ± 0.5 | 69.5 ± 2.1 | retro-[2+2] cycloaddition |
| C[C@@H]1C[C@H](Cl)P1C | 17.0 ± 0.5 | 77.8 ± 0.6 |  |
| CCC/C(C)=P/Cl | 1.7 ± 0.5 | 89.0 ± 0.5 |  |

Reactions of C/N=N\[Si](C)(CO)CO

| product | reaction energy (kcal/mol) | barrier (kcal/mol) | kind |
|---|---|---|---|
| C[Si](C)(CO)CO.N#N | -58.6 ± 0.6 | 41.4 ± 0.6 | loss of nitrogen |

Reactions of O=C1C=CN=CC1O

| product | reaction energy (kcal/mol) | barrier (kcal/mol) | kind |
|---|---|---|---|
| O=C=C/C=N\C=C\O | 20.5 ± 0.6 | 30.2 ± 0.6 | ring opening |
| O=C1CC=NC=C1O | -8.2 ± 0.6 | 35.8 ± 0.6 | [1,5] hydrogen shift |
| O=C=C/C=N\C=C/O | 15.0 ± 0.6 | 35.8 ± 0.6 | ring opening |
| OC1=CC=N[C@@H]2O[C@H]12 | 16.1 ± 0.6 | 47.4 ± 0.6 |  |
| Oc1ccncc1O | -24.3 ± 0.6 | 51.8 ± 0.6 |  |

Reactions of CCCC(C)(O)C(N)N

| product | reaction energy (kcal/mol) | barrier (kcal/mol) | kind |
|---|---|---|---|
| CCCC(C)(O)C=N.N | 13.3 ± 0.6 | 54.1 ± 0.6 | loss of ammonia |
| C=C(CCC)C(N)N.O | 18.3 ± 0.6 | 67.1 ± 0.6 | loss of water |
| CC/C=C(\C)C(N)N.O | 17.4 ± 0.6 | 69.3 ± 0.6 | loss of water |
| C.CCCC(=O)C(N)N | 9.6 ± 0.6 | 93.6 ± 0.7 | loss of methane |
| CCC(C)(CO)C(N)N | 4.5 ± 0.6 | 95.7 ± 0.7 |  |

Reactions of C[C@@H]1CCC[C@]1(C=O)C(O)=S

| product | reaction energy (kcal/mol) | barrier (kcal/mol) | kind |
|---|---|---|---|
| C[C@@H]1CCC[C@]1(C=O)C(=O)S | -1.4 ± 0.8 | 28.8 ± 0.8 | [1,3] hydrogen shift |
| C/C=C/CC/C(C=O)=C(/O)S | 15.7 ± 0.8 | 49.8 ± 0.8 |  |
| C=CCC(C)/C(=C\O)C(O)=S | 20.8 ± 0.8 | 71.7 ± 0.8 |  |
| C[C@@H]1CCC[C@H]1C=O.O=C=S | -9.1 ± 0.8 | 79.8 ± 0.8 |  |

Reactions of CC1=NN2CP2C1

| product | reaction energy (kcal/mol) | barrier (kcal/mol) | kind |
|---|---|---|---|
| CC1=CPCN=N1 | 6.8 ± 0.5 | 43.2 ± 0.6 |  |
| CC12CP1CN=N2 | -0.9 ± 0.5 | 43.8 ± 2.1 | [1,3] shift of a group |
| CC1C=PCN=N1 | 6.6 ± 0.5 | 47.9 ± 0.5 |  |
| CC1CP=CN=N1 | 7.1 ± 0.5 | 49.9 ± 0.5 |  |
| C=C1CP2CN2N1 | 11.3 ± 0.5 | 69.4 ± 0.5 | [1,3] hydrogen shift |
| CC(=N)CP1C=N1 | -0.7 ± 0.5 | 71.7 ± 0.5 |  |

Reactions of CC=C=C(CC)C([SiH3])Br

| product | reaction energy (kcal/mol) | barrier (kcal/mol) | kind |
|---|---|---|---|
| Br.CC#C/C(=C\[SiH3])CC | 15.8 ± 0.6 | 40.7 ± 0.6 | loss of hydrogen bromide |
| Br.CC=C=C(C=[SiH2])CC | 35.6 ± 0.6 | 57.1 ± 2.2 | loss of hydrogen bromide |
| C=C.CCC#CC([SiH3])Br | 29.4 ± 0.6 | 58.5 ± 0.6 | loss of ethylene |